[R]CN=C=O with acetaldehyde enolate (addition): computed barriers for 8 substituents R (electronic energies, gas phase; relative to the pair in contact; lowest routes found; from a machine-learned potential)

R = methylthio: C=C[O-].CSCN=C=O → C=CO/C([O-])=N\CSC

R,barrier / kcal/mol,reaction energy / kcal/mol
difluoromethyl,0.7 ± 0.7,-13.7 ± 0.7
methylthio,0.7 ± 0.6,-8.4 ± 0.6
H,1.1 ± 0.5,-9.1 ± 0.5
fluoromethyl,1.5 ± 0.6,-10.0 ± 0.6
4-chlorophenyl,3.5 ± 1.0,-10.4 ± 1.0
ethyl,3.5 ± 0.6,-7.0 ± 0.6
2-hydroxyethyl,5.8 ± 0.7,-2.9 ± 0.7
trimethylsilyl,6.4 ± 0.8,-5.1 ± 0.8